Calculated reactions, lowest barriers found (gas phase, no zero-point energy; relative to separate molecules; products apart, ions in contact; closed-shell steps only)

Reactions of F[C@H]1[C@H]2NN12.N=NC1(O)CN1
  FC1C=[NH+]N1.[N-]=NC1(O)CN1   barrier 221 ± 9 kJ/mol, ΔE = 37 ± 9 kJ/mol

* * *

Reactions of BC(O)F.CC1=P2(F)C1N2C
  CN1C2C(CBC(O)F)=P21F.[H][H]   barrier 71 ± 3 kJ/mol, ΔE = 9 ± 3 kJ/mol

* * *

Reactions of CSC(C)(O)C#CBr
  C=S.CC(O)=C=CBr   barrier 160 ± 2 kJ/mol, ΔE = 70 ± 2 kJ/mol
  CS/C(=C\Br)C(C)=O   barrier 164 ± 2 kJ/mol, ΔE = -139 ± 2 kJ/mol
  CC(=O)C#CBr.CS   barrier 191 ± 2 kJ/mol, ΔE = 45 ± 2 kJ/mol  (loss of methanethiol)
  CSC(C)=C=C(O)Br   barrier 251 ± 2 kJ/mol, ΔE = -44 ± 2 kJ/mol  ([1,3] shift of a group)
  C=C(C#CBr)SC.O   barrier 275 ± 2 kJ/mol, ΔE = 49 ± 2 kJ/mol  (loss of water)
  C#CBr.CSC(C)=O   barrier 279 ± 2 kJ/mol, ΔE = 13 ± 2 kJ/mol
  C.CSC(=O)C#CBr   barrier 370 ± 2 kJ/mol, ΔE = 11 ± 2 kJ/mol  (loss of methane)